Isomers, calculated energies in kJ/mol (electronic energies, gas phase; best shapes found; ±3 kJ/mol)

isomer,energy
C=C(CC)c1cc(S)on1,0
Sc1cc(C2CCC2)no1,30
O/N=C(\C=C=S)C1CCC1,139

isomer,energy
C=C(C)c1cc(C2CC2)no1,0
C/C=C/c1cc(C2CC2)no1,2
C=CCc1cc(C2CC2)no1,23
C=CCc1cc(C2CC2)on1,24
c1c(C2CC2)noc1C1CC1,41
C=C/C=C1\CC(C2CC2)=NO1,82